Computed barriers for different R in [R]C(C)=C=O with hydrogen chloride (addition) (gas phase, electronic energies; relative to separate molecules; lowest routes found; machine-learned potential, ±0.6 kcal/mol)

R = bromo: CC(Br)=C=O.Cl → CC(Br)C(=O)Cl

| R | barrier relative to R = H (kcal/mol) | reaction energy (kcal/mol) |
|---|---|---|
| ethynyl | 5.9 | -25.1 |
| methoxy | -3.3 | -37.7 |
| mercapto | 2.7 | -27.4 |
| methoxycarbonyl | 7.1 | -21.3 |
| trifluoromethoxy | 2.1 | -36.1 |
| H | 0.0 | -30.1 |
| bromo | 1.4 | -31.9 |
| difluoromethyl | 5.4 | -27.7 |
| 2-oxopropyl | -6.3 | -30.1 |
| tert-butyl | -3.2 | -28.1 |
| amino | -1.4 | -34.2 |
| methoxymethyl | -1.8 | -29.1 |
| cyanomethyl | 2.1 | -29.7 |
(R = H: 16.2 kcal/mol)